Easiest reactions found, calculated (electronic energies, gas phase; reactants and products apart; closed-shell steps only; from a machine-learned potential)

C=N/C(N)=C/N.CCC(=O)SC
* CCC(=O)SCC/N=C(/N)CN, Ea = 42.9 ± 0.8 kcal/mol, reaction energy -28.9 ± 0.8 kcal/mol  (addition)
C=C(CCOC)C(C)N
* COC[C@@H]1C[C@@H]1[C@H](C)N, Ea = 80.4 ± 2.1 kcal/mol, reaction energy 5.1 ± 0.6 kcal/mol
* C[C@@H](N)[C@@]1(C)CCOC1, Ea = 91.1 ± 0.6 kcal/mol, reaction energy -19.6 ± 0.6 kcal/mol
* C=CCCOC.CC=N, Ea = 102.5 ± 0.6 kcal/mol, reaction energy 18.7 ± 0.6 kcal/mol